Calculated reactions, lowest barriers found (gas phase, electronic energies; reactants and products apart; closed-shell steps only)

reactant: CCCCC(C)(N)CC
product: C=C(CC)CCCC.N
barrier: 76.0 ± 0.6 kcal/mol
reaction energy: 15.8 ± 0.6 kcal/mol

reactant: CCCCC(C)(N)CC
product: CCC/C=C(\C)CC.N
barrier: 76.2 ± 0.6 kcal/mol
reaction energy: 15.1 ± 0.6 kcal/mol

reactant: CCCCC(C)(N)CC
product: CC.CCCCC(C)=N
barrier: 99.5 ± 0.6 kcal/mol
reaction energy: 14.9 ± 0.6 kcal/mol

reactant: CCCCC(C)(N)CC
product: C.CCCCC(=N)CC
barrier: 102.6 ± 0.6 kcal/mol
reaction energy: 13.1 ± 0.6 kcal/mol

reactant: OC/N=C1/CN=CSC1
product: C=NC1=CSC=NC1.O
barrier: 49.9 ± 0.6 kcal/mol
reaction energy: 11.0 ± 0.6 kcal/mol

reactant: OC/N=C1/CN=CSC1
product: OCNC1=CN=CSC1
barrier: 60.1 ± 0.6 kcal/mol
reaction energy: -2.5 ± 0.6 kcal/mol

reactant: OC/N=C1/CN=CSC1
product: O/C=N\C12CSCN1C2
barrier: 70.4 ± 0.6 kcal/mol
reaction energy: -1.0 ± 0.6 kcal/mol

reactant: OC/N=C1/CN=CSC1
product: C=NC/C(C=S)=N/CO
barrier: 79.3 ± 0.6 kcal/mol
reaction energy: 25.5 ± 0.6 kcal/mol

reactant: CSCC(=O)S.C[SiH2]CC=O
product: C[SiH2]CC(O)O/C(S)=C\SC
barrier: 33.5 ± 0.8 kcal/mol
reaction energy: 6.3 ± 0.8 kcal/mol

reactant: CSCC(=O)S.C[SiH2]CC=O
product: CSC[C@H](S)O[Si@@H](C)CC=O
barrier: 38.3 ± 0.8 kcal/mol
reaction energy: -34.9 ± 0.8 kcal/mol

reactant: C[BH2-][O+](C)COC[Si](C)(C)C
product: CBOC.COC[Si](C)(C)C
barrier: 50.4 ± 0.8 kcal/mol
reaction energy: -28.6 ± 0.8 kcal/mol

reactant: C[BH2-][O+](C)COC[Si](C)(C)C
product: BOCOC[Si](C)(C)C.CC
barrier: 82.4 ± 0.8 kcal/mol
reaction energy: -23.7 ± 0.8 kcal/mol

reactant: C=CC(C)(CS)C[SiH2]C
product: C/C=C(\C)C[SiH2]C.C=S
barrier: 38.3 ± 0.6 kcal/mol
reaction energy: 23.9 ± 0.6 kcal/mol

reactant: C=CC(C)(CS)C[SiH2]C
product: C[SiH2]CC1(C)CCSC1
barrier: 58.5 ± 2.1 kcal/mol
reaction energy: -19.8 ± 0.6 kcal/mol

reactant: C=CC(C)(CS)C[SiH2]C
product: C=CC(C)C[SiH2]C.C=S
barrier: 76.2 ± 0.7 kcal/mol
reaction energy: 27.8 ± 0.6 kcal/mol

reactant: C=CC(C)(CS)C[SiH2]C
product: C=C.C[SiH2]C/C(C)=C\S
barrier: 76.6 ± 2.1 kcal/mol
reaction energy: 20.5 ± 0.6 kcal/mol

reactant: CN1C(=O)OC1(C)N
product: C/N=C(\C)N.O=C=O
barrier: 19.5 ± 0.6 kcal/mol
reaction energy: -8.2 ± 0.6 kcal/mol

reactant: CN1C(=O)OC1(C)N
product: CC(N)=O.CN=C=O
barrier: 29.2 ± 0.6 kcal/mol
reaction energy: 1.0 ± 0.6 kcal/mol

reactant: ClC1=CCN=C1.NC1=C=NSN1
product: [NH2+]=c1[nH]snc1C1C[N-]C=C1Cl
barrier: 4.7 ± 0.9 kcal/mol
reaction energy: -16.2 ± 2.3 kcal/mol

reactant: CCC(C=O)COC=O
product: C=C(C=O)CC.O=CO
barrier: 47.1 ± 0.4 kcal/mol
reaction energy: 9.8 ± 0.4 kcal/mol

reactant: CCC(C=O)COC=O
product: C=C.O=COC/C=C/O
barrier: 61.7 ± 0.4 kcal/mol
reaction energy: 33.8 ± 0.4 kcal/mol

reactant: CCC(C=O)COC=O
product: CCC(C=O)CO.[C-]#[O+]
barrier: 70.9 ± 0.4 kcal/mol
reaction energy: 11.8 ± 0.4 kcal/mol

reactant: CCC(C=O)COC=O
product: CC/C(=C/O)COC=O
barrier: 73.2 ± 0.4 kcal/mol
reaction energy: 6.8 ± 0.4 kcal/mol

reactant: CCC(C=O)COC=O
product: CC/C(=C\O)COC=O
barrier: 74.5 ± 0.4 kcal/mol
reaction energy: 6.4 ± 0.4 kcal/mol

reactant: CCC(C=O)COC=O
product: C[C@H]1[C@H](C=O)CO[C@H]1O
barrier: 88.0 ± 0.4 kcal/mol
reaction energy: 3.2 ± 0.4 kcal/mol